Computed reactant, transition state and product (gas phase, no zero-point energy; from a machine-learned potential, ±0.03 eV)

CO[C@H]1CN(N)CO[C@@H]1C → C=CC(CN(N)CO)OC

Start (Å)
C 2.458 -1.384 -0.915
O 1.664 -0.245 -1.160
C 0.713 0.045 -0.157
C 0.189 1.429 -0.495
N -0.761 1.893 0.515
N -1.658 2.870 -0.007
C -1.500 0.772 1.057
O -1.698 -0.259 0.106
C -0.470 -0.950 -0.145
C -0.319 -2.090 0.845
H 3.280 -1.352 -1.627
H 2.864 -1.372 0.101
H 1.902 -2.311 -1.065
H 1.209 0.056 0.823
H -0.298 1.354 -1.476
H 1.017 2.131 -0.582
H -1.168 3.755 -0.010
H -1.891 2.650 -0.975
H -2.475 1.127 1.372
H -0.952 0.375 1.916
H -0.560 -1.337 -1.162
H -1.180 -2.751 0.777
H -0.260 -1.709 1.864
H 0.582 -2.671 0.653

Saddle point (Å), 2.88 eV above the start
C 2.823 -1.043 -0.547
O 1.889 -0.061 -0.963
C 0.770 0.055 -0.104
C 0.106 1.377 -0.455
N -0.935 1.756 0.499
N -1.904 2.622 -0.080
C -1.584 0.613 1.090
O -1.836 -0.411 0.142
C -0.152 -1.112 -0.365
C -0.270 -2.235 0.490
H 3.665 -0.976 -1.229
H 3.165 -0.843 0.472
H 2.400 -2.047 -0.588
H 1.101 0.053 0.940
H -0.314 1.270 -1.464
H 0.870 2.153 -0.491
H -1.489 3.540 -0.146
H -2.125 2.317 -1.028
H -2.515 0.955 1.531
H -0.934 0.209 1.877
H -0.414 -1.210 -1.412
H -1.461 -1.510 0.650
H 0.337 -2.254 1.386
H -0.502 -3.193 0.047

Product (Å), +0.41 eV from the start
C 3.087 -0.692 -0.453
O 2.020 0.123 -0.891
C 0.834 -0.059 -0.129
C -0.095 1.080 -0.546
N -0.969 1.551 0.525
N -1.785 2.632 0.079
C -1.830 0.546 1.090
O -2.669 -0.112 0.151
C 0.258 -1.417 -0.409
C 0.061 -2.365 0.507
H 3.947 -0.433 -1.062
H 3.317 -0.498 0.600
H 2.865 -1.754 -0.572
H 1.064 0.041 0.939
H -0.673 0.784 -1.434
H 0.542 1.915 -0.832
H -1.177 3.429 -0.059
H -2.201 2.403 -0.823
H -2.482 1.053 1.792
H -1.212 -0.183 1.614
H 0.025 -1.607 -1.452
H -2.196 -0.885 -0.169
H 0.305 -2.195 1.547
H -0.350 -3.331 0.244

Changing bonds at start, saddle and product (Å; atoms numbered as listed): O8–C9 1.43, 1.89, 3.25; C10–H22 1.09, 1.40, 2.78; O8–H22 2.63, 1.27, 0.96


C=C(C)/N=C(/C)OC=C=C=O → CC(=O)/N=C(/C)CC=C=C=O ([1,5] shift of a group)

Start (Å)
C 2.341 -0.152 -0.274
C 1.368 0.591 0.261
C 1.186 2.053 0.008
N 0.470 0.088 1.231
C -0.313 -0.867 1.011
C -1.280 -1.417 1.995
O -0.330 -1.600 -0.201
C -0.910 -1.026 -1.257
C -1.557 0.144 -1.230
C -2.167 0.846 -2.140
O -2.742 1.604 -2.810
H 3.063 0.300 -0.937
H 2.445 -1.200 -0.038
H 0.174 2.248 -0.347
H 1.899 2.407 -0.732
H 1.323 2.611 0.935
H -1.199 -0.876 2.931
H -2.289 -1.321 1.596
H -1.083 -2.476 2.154
H -0.794 -1.660 -2.128

Saddle point (Å), 0.85 eV above the start
C 1.475 -0.175 -0.661
C 1.049 0.648 0.375
C 0.789 2.069 0.130
N 0.478 0.068 1.472
C -0.334 -0.904 1.256
C -0.975 -1.668 2.357
O -0.733 -1.322 0.047
C -0.308 -0.645 -1.147
C -1.121 0.371 -1.595
C -1.376 0.952 -2.713
O -1.709 1.579 -3.650
H 1.911 0.283 -1.538
H 1.826 -1.168 -0.419
H -0.119 2.040 -0.523
H 1.582 2.557 -0.430
H 0.548 2.607 1.040
H -0.601 -1.314 3.311
H -2.054 -1.537 2.307
H -0.763 -2.729 2.241
H 0.041 -1.413 -1.829

Product (Å), -0.67 eV from the start
C 0.845 -0.007 -0.682
C 0.145 0.647 0.500
C 0.164 2.141 0.514
N -0.456 0.012 1.426
C -0.553 -1.389 1.395
C 0.011 -2.057 2.616
O -1.114 -1.983 0.500
C -0.128 -0.093 -1.824
C -0.173 0.816 -2.800
C -0.860 1.086 -3.879
O -1.323 1.517 -4.858
H 1.695 0.607 -0.973
H 1.183 -1.007 -0.414
H -0.168 2.522 -0.453
H 1.186 2.494 0.662
H -0.470 2.523 1.307
H 1.063 -1.794 2.727
H -0.507 -1.687 3.498
H -0.103 -3.132 2.533
H -0.830 -0.918 -1.766

Bond lengths, start to saddle to product (Å; atoms in order): O7–C8 1.34, 1.44, 3.15; C1–C8 3.51, 1.91, 1.50


C=CC(S)C(C)(C)NPC → C[C@H]1[C@H](S)C(C)(C)NP1C

Start (Å)
C -2.505 -1.228 0.897
C -1.694 -1.266 -0.157
C -1.281 -0.050 -0.929
S -1.942 -0.313 -2.619
C 0.249 0.234 -0.854
C 0.587 1.475 -1.674
C 1.077 -0.938 -1.358
N 0.607 0.549 0.533
P 0.855 -0.590 1.769
C 2.053 0.339 2.804
H -2.911 -0.292 1.261
H -2.780 -2.129 1.427
H -1.307 -2.218 -0.503
H -1.792 0.818 -0.510
H -1.699 0.913 -3.094
H -0.029 2.325 -1.370
H 1.633 1.734 -1.512
H 0.437 1.301 -2.737
H 2.133 -0.669 -1.333
H 0.944 -1.827 -0.745
H 0.796 -1.173 -2.383
H 0.287 1.467 0.810
H -0.263 -0.374 2.616
H 3.019 0.360 2.303
H 1.731 1.361 2.998
H 2.166 -0.178 3.758

Saddle point (Å), 1.90 eV above the start
C -2.041 -1.034 1.276
C -1.621 -1.236 -0.080
C -1.245 -0.084 -0.961
S -1.908 -0.464 -2.627
C 0.267 0.221 -0.905
C 0.581 1.521 -1.633
C 1.130 -0.898 -1.468
N 0.605 0.444 0.523
P 0.875 -0.706 1.729
C 1.888 0.350 2.846
H -2.586 -0.103 1.438
H -2.555 -1.882 1.722
H -1.372 -2.234 -0.420
H -1.761 0.806 -0.594
H -1.664 0.722 -3.196
H -0.045 2.334 -1.259
H 1.626 1.788 -1.477
H 0.409 1.418 -2.702
H 2.180 -0.626 -1.364
H 0.972 -1.835 -0.939
H 0.901 -1.049 -2.520
H 0.516 1.410 0.806
H -1.073 -0.903 1.962
H 2.875 0.512 2.414
H 1.418 1.318 3.022
H 2.000 -0.160 3.801

Product (Å), -1.04 eV from the start
C -1.808 -1.011 1.609
C -0.616 -1.022 0.662
C -0.707 -0.028 -0.493
S -1.992 -0.573 -1.657
C 0.722 0.147 -1.062
C 0.810 1.347 -1.986
C 1.227 -1.100 -1.779
N 1.571 0.375 0.124
P 1.035 -0.622 1.461
C 0.543 0.701 2.640
H -2.005 -0.007 1.983
H -2.706 -1.358 1.098
H -0.511 -2.029 0.249
H -1.016 0.941 -0.091
H -2.064 0.555 -2.372
H 0.429 2.246 -1.495
H 1.845 1.522 -2.276
H 0.227 1.176 -2.890
H 2.243 -0.917 -2.122
H 1.256 -1.962 -1.112
H 0.595 -1.346 -2.630
H 1.542 1.357 0.378
H -1.635 -1.663 2.465
H 1.449 1.206 2.978
H -0.129 1.437 2.198
H 0.068 0.257 3.516

Changing bonds at start, saddle and product (Å; atoms numbered as listed): P9–H23 1.42, 1.97, 3.04; C1–H23 2.95, 1.19, 1.09; C2–P9 3.27, 3.13, 1.88